Easiest calculated reactions found for N=C=NCB(O)O, by partner (gas phase, no zero-point energy; relative to separate molecules; products in contact; ±0.7 kcal/mol)

| partner | products | barrier (kcal/mol) | reaction energy (kcal/mol) |
|---|---|---|---|
| hydrogen bromide | [Br-].[NH2+]=C=NCB(O)O | 2.2 | 1.5 |
| hydrogen chloride | N/C(Cl)=N/CB(O)O | 11.6 | -19.3 |
| 1-methoxybutadiene | CO/C=C/C(C)N(C#N)CB(O)O | 27.1 | -17.6 |
| methyl vinyl ether | COC(C)N(C#N)CB(O)O | 35.1 | -24.3 |
| ethanol | CCOC(=N)NCB(O)O | 36.4 | -23.3 |